Computed reactions, easiest found (gas phase, electronic energies; reactants and products apart; closed-shell steps only)

reactant: CN/N=C(/C)C(N)N
product: C/N=N/C(C)=C/N.N
reaction energy: +9.0 ± 0.6 kcal/mol
barrier: 38.4 ± 0.6 kcal/mol

reactant: CN/N=C(/C)C(N)N
product: CN/N=C(/C)C=N.N
reaction energy: +13.3 ± 0.6 kcal/mol
barrier: 59.4 ± 0.6 kcal/mol

reactant: CN/N=C(/C)C(N)N
product: C/N=[NH+]/[C-](C)C(N)N
reaction energy: +19.2 ± 0.6 kcal/mol
barrier: 71.5 ± 0.6 kcal/mol


reactant: CC(=O)NCC=C=CCF
product: C=C/C(=C/CF)OC(C)=N
reaction energy: +2.3 ± 0.7 kcal/mol
barrier: 45.7 ± 0.7 kcal/mol

reactant: CC(=O)NCC=C=CCF
product: C/C(O)=N\CC=C=CCF
reaction energy: +13.4 ± 0.7 kcal/mol
barrier: 48.7 ± 0.7 kcal/mol

reactant: CC(=O)NCC=C=CCF
product: CC(=O)N1CC1/C=C\CF
reaction energy: +7.5 ± 0.7 kcal/mol
barrier: 62.0 ± 2.1 kcal/mol

reactant: CC(=O)NCC=C=CCF
product: CC1=NCC/C(=C\CF)O1
reaction energy: -12.3 ± 0.7 kcal/mol
barrier: 68.3 ± 0.7 kcal/mol

reactant: CC(=O)NCC=C=CCF
product: CC1=NCC/C(=C/CF)O1
reaction energy: -13.2 ± 0.7 kcal/mol
barrier: 74.8 ± 0.7 kcal/mol

reactant: CC(=O)NCC=C=CCF
product: C=C=O.NCC=C=CCF
reaction energy: +42.6 ± 0.7 kcal/mol
barrier: 76.5 ± 0.7 kcal/mol


reactant: C/C(S)=C1\CP1
product: C[C@@]1(S)[C@H]2CP21
reaction energy: -4.9 ± 0.4 kcal/mol
barrier: 39.0 ± 2.0 kcal/mol


reactant: CCOCN(COC)SC
product: C=S.CCOCNCOC
reaction energy: +18.0 ± 0.7 kcal/mol
barrier: 61.3 ± 0.7 kcal/mol

reactant: CCOCN(COC)SC
product: CC=O.COCN(C)SC
reaction energy: +6.8 ± 0.7 kcal/mol
barrier: 70.8 ± 0.7 kcal/mol

reactant: CCOCN(COC)SC
product: C=C.COCN(CO)SC
reaction energy: +18.7 ± 0.7 kcal/mol
barrier: 72.6 ± 0.7 kcal/mol

reactant: CCOCN(COC)SC
product: CCOCN(S)COCC
reaction energy: -2.5 ± 0.7 kcal/mol
barrier: 101.9 ± 2.1 kcal/mol


reactant: CSC=C=CCC1CC1
product: C#CCCC1CC1.C=S
reaction energy: +28.9 ± 0.6 kcal/mol
barrier: 46.7 ± 0.6 kcal/mol

reactant: CSC=C=CCC1CC1
product: C/C(C=S)=C/CC1CC1
reaction energy: -18.0 ± 0.6 kcal/mol
barrier: 73.1 ± 0.6 kcal/mol

reactant: CSC=C=CCC1CC1
product: CC/C=C/C=C=CSC
reaction energy: -9.0 ± 0.6 kcal/mol
barrier: 79.9 ± 2.1 kcal/mol

reactant: CSC=C=CCC1CC1
product: C.S=CC#CCC1CC1
reaction energy: +17.8 ± 0.6 kcal/mol
barrier: 80.1 ± 0.6 kcal/mol

reactant: CSC=C=CCC1CC1
product: C#CSC.C1C[C@H]2C[C@@H]12
reaction energy: +34.9 ± 0.6 kcal/mol
barrier: 106.6 ± 0.7 kcal/mol


reactant: C=CCC=C=CC
product: C#CC(C)CC=C
reaction energy: +0.9 ± 0.3 kcal/mol
barrier: 35.4 ± 0.3 kcal/mol

reactant: C=CCC=C=CC
product: C/C=C1/C[C@@H]2C[C@H]12
reaction energy: -0.7 ± 0.3 kcal/mol
barrier: 38.2 ± 0.3 kcal/mol

reactant: C=CCC=C=CC
product: C/C=C1\C[C@@H]2C[C@H]12
reaction energy: -0.8 ± 0.3 kcal/mol
barrier: 38.5 ± 0.3 kcal/mol

reactant: C=CCC=C=CC
product: CC#C[C@@H]1C[C@@H]1C
reaction energy: +1.3 ± 0.3 kcal/mol
barrier: 43.1 ± 0.3 kcal/mol

reactant: C=CCC=C=CC
product: C/C=C1/C=CCC1
reaction energy: -34.6 ± 0.3 kcal/mol
barrier: 64.7 ± 0.3 kcal/mol

reactant: C=CCC=C=CC
product: C#C.C=C/C=C/C
reaction energy: +23.5 ± 0.3 kcal/mol
barrier: 65.9 ± 0.3 kcal/mol

reactant: C=CCC=C=CC
product: C#CCC.C=C=C
reaction energy: +35.8 ± 0.3 kcal/mol
barrier: 70.5 ± 0.3 kcal/mol

reactant: C=CCC=C=CC
product: C=CC1C=C1CC
reaction energy: +15.7 ± 0.3 kcal/mol
barrier: 75.1 ± 2.0 kcal/mol


reactant: C=C=CCS
product: C=CC1CS1
reaction energy: -15.1 ± 0.4 kcal/mol
barrier: 38.5 ± 0.3 kcal/mol

reactant: C=C=CCS
product: C#CC.C=S
reaction energy: +26.3 ± 0.4 kcal/mol
barrier: 41.9 ± 0.3 kcal/mol

reactant: C=C=CCS
product: CC1=CCS1
reaction energy: -16.1 ± 0.4 kcal/mol
barrier: 55.8 ± 2.0 kcal/mol

reactant: C=C=CCS
product: C=CC(=C)S
reaction energy: -15.0 ± 0.4 kcal/mol
barrier: 59.0 ± 2.0 kcal/mol

reactant: C=C=CCS
product: C#CC=C.S
reaction energy: +20.3 ± 0.4 kcal/mol
barrier: 60.5 ± 0.4 kcal/mol


reactant: OCCCC=C=CCF
product: FC/C=C\C1CCCO1
reaction energy: -19.4 ± 0.6 kcal/mol
barrier: 53.6 ± 0.6 kcal/mol

reactant: OCCCC=C=CCF
product: FC/C=C1\CCCCO1
reaction energy: -26.9 ± 0.6 kcal/mol
barrier: 58.2 ± 0.7 kcal/mol

reactant: OCCCC=C=CCF
product: C=C=C=CCCCO.F
reaction energy: +19.1 ± 0.7 kcal/mol
barrier: 73.6 ± 0.6 kcal/mol

reactant: OCCCC=C=CCF
product: OCCC/C=C1\CC1F
reaction energy: +7.9 ± 0.6 kcal/mol
barrier: 80.9 ± 0.6 kcal/mol

reactant: OCCCC=C=CCF
product: C=O.CCC=C=CCF
reaction energy: +18.2 ± 0.6 kcal/mol
barrier: 93.9 ± 0.6 kcal/mol


reactant: CC#CCC=C=CCC
product: C#CCCC#CC.C=C
reaction energy: +27.0 ± 0.4 kcal/mol
barrier: 59.5 ± 0.4 kcal/mol

reactant: CC#CCC=C=CCC
product: CC#CC1C=C1CCC
reaction energy: +15.8 ± 0.4 kcal/mol
barrier: 76.8 ± 2.0 kcal/mol

reactant: CC#CCC=C=CCC
product: CCC1C2=CCC2=C1C
reaction energy: +30.0 ± 0.4 kcal/mol
barrier: 82.3 ± 0.5 kcal/mol


reactant: C=C(F)C(N)/N=C/CNN
product: C=CNC(N)C(=C)F.N=N
reaction energy: +20.5 ± 0.7 kcal/mol
barrier: 43.4 ± 0.8 kcal/mol

reactant: C=C(F)C(N)/N=C/CNN
product: C=C(F)C(N)N/C=C\NN
reaction energy: +3.5 ± 0.7 kcal/mol
barrier: 54.0 ± 0.7 kcal/mol

reactant: C=C(F)C(N)/N=C/CNN
product: C=C(F)[C@@H](N)N[C@H]1CNN1
reaction energy: +10.4 ± 0.7 kcal/mol
barrier: 60.9 ± 0.7 kcal/mol

reactant: C=C(F)C(N)/N=C/CNN
product: C=C(F)C(N)/N=C/C=N.N
reaction energy: -12.0 ± 0.7 kcal/mol
barrier: 62.7 ± 0.7 kcal/mol

reactant: C=C(F)C(N)/N=C/CNN
product: C[C@@]1(F)[C@@H](N)N1/C=C/NN
reaction energy: +8.8 ± 0.7 kcal/mol
barrier: 65.5 ± 0.7 kcal/mol

reactant: C=C(F)C(N)/N=C/CNN
product: C=C(F)/C=N/C=C/NN.N
reaction energy: +10.3 ± 0.7 kcal/mol
barrier: 67.5 ± 0.7 kcal/mol

reactant: C=C(F)C(N)/N=C/CNN
product: C=CC(=N)/N=C/CNN.F
reaction energy: +5.0 ± 0.7 kcal/mol
barrier: 70.9 ± 0.7 kcal/mol

reactant: C=C(F)C(N)/N=C/CNN
product: C=C=C(N)/N=C/CNN.F
reaction energy: +23.4 ± 0.7 kcal/mol
barrier: 82.0 ± 0.7 kcal/mol


reactant: BC(C)/N=C/F.CP1CN2CC21
product: C=NCP(C)CBC(C)/N=C/F
reaction energy: -51.8 ± 0.8 kcal/mol
barrier: 9.1 ± 0.8 kcal/mol


reactant: CC1(SS)CO1.O=CCC#CO
product: CC1(SS)CO1.O=C=CCC=O
reaction energy: -31.1 ± 0.8 kcal/mol
barrier: 22.2 ± 0.9 kcal/mol

reactant: CC1(SS)CO1.O=CCC#CO
product: C[C@@]1(SS[C@H](O)CC#CO)CO1
reaction energy: -18.2 ± 0.8 kcal/mol
barrier: 33.5 ± 0.8 kcal/mol